Hydrogen shift, calculated (gas phase, electronic energies; closed-shell steps only; ±3 kJ/mol)

(barrier, reaction energy; kJ/mol)
C1=NCC2=COCC12 → C1=C2C[N-]C=C2C[OH+]1: 320, 274
O=C(CCl)C1=C(F)OCN1 → [O-]/C(CCl)=C1\[NH+]=COC1F: 258, 10
ClC1=C(Cl)[C@@H]2C[C@H]1CN2 → ClC1=C(Cl)[C@H]2[CH-][C@@H]1[NH2+]C2: 314, 282
CC(Br)B1CCOC1 → CC(Br)[B-]1=CC[OH+]C1: 243, 197
CC1CC(=O)NO1 → C[C-]1CC(=O)[NH2+]O1: 365, 358
COC1(CCl)ON=CCC1=S → COC1(CCl)[OH+]N=CC=C1[S-]: 205, 120